Computed activation energies (electronic energies, gas phase; relative to separate molecules; closed-shell steps only)

C=NC=[C:4]=[C:3]=C.CN1NN(C)[C:2]1=N[CH3:1] → C=N/C=[CH:4]\[C:3](=C)[C:2]1(N=[CH2:1])N(C)NN1C (addition): broken C1–H5; formed C2–C3, H5–C4; barrier 38.6 ± 1.0 kcal/mol

---

C[C@H](F)C[O:1][C@@H:2]([SiH3])[OH:3] → CC(F)C[OH:1].[SiH3][CH:2]=[O:3] (fragmentation): broken O1–C2, O3–H4; formed O1–H4; barrier 45.5 ± 0.6 kcal/mol

O[C@H]([SiH3])OC[C@H:2]([CH3:1])[F:3] → OC([SiH3])OC[CH:2]=[CH2:1].[FH:3] (loss of hydrogen fluoride): broken C1–H4, C2–F3; formed F3–H4; barrier 60.0 ± 0.6 kcal/mol

C[C@H:1]([F:2])[CH2:3]O[C@H](O)[SiH3] → C/[CH:1]=[CH:3]/OC(O)[SiH3].[FH:2] (loss of hydrogen fluoride): broken C1–F2, C3–H4; formed F2–H4; barrier 63.3 ± 0.6 kcal/mol

C[C@@H:1](CO[C@H](O)[SiH3:3])[F:2] → C[CH2:1]COC(O)[SiH2:3][F:2] (rearrangement): broken C1–F2, Si3–H4; formed C1–H4, F2–Si3; barrier 64.2 ± 0.6 kcal/mol

C[C@H](F)CO[C@H:1]([OH:2])[SiH3:3] → CC(F)CO[CH:1]=[SiH2:3].[OH2:2] (loss of water): broken C1–O2, Si3–H4; formed O2–H4; barrier 68.0 ± 0.6 kcal/mol

C[C@H:1](F)[CH2:2][O:3][C@H](O)[SiH3] → C[C:1](F)=[CH2:2].OC([SiH3])[OH:3] (fragmentation): broken C1–H4, C2–O3; formed O3–H4; barrier 80.2 ± 0.6 kcal/mol

---

CO[CH2:1]C=[O:2].[CH2:3]=[PH:4] → CO/[CH:1]=C\[O:2][PH:4][CH3:3] (addition): broken C1–H5; formed O2–P4, H5–C3; barrier 24.7 ± 0.5 kcal/mol

C(O[CH3:1])[CH:2]=[O:3].[CH2:4]=[PH:5] → C1O[CH2:1][CH2:4][PH:5][CH:2]1[OH:3] (two become one): broken C1–H6; formed C1–C4, C2–P5, O3–H6; barrier 57.9 ± 0.5 kcal/mol

---

C[C@@H]1C[C@@H:2]([CH2:1]C)[N:3](C)C1 → CC(C/[CH:2]=[CH:1]\C)C[NH:3]C (rearrangement): broken C1–H4, C2–N3; formed N3–H4; barrier 86.9 ± 0.6 kcal/mol

CC[C@H]1N(C)C[C@H:2]([CH3:3])[CH2:1]1 → CCC1N(C)C[CH2:2][CH2:3][CH2:1]1 (rearrangement): broken C1–C2, C3–H4; formed C1–C3, C2–H4; barrier 134.8 ± 2.1 kcal/mol

---

C1CC1C[O:2][CH3:1].[SH2:3] → C1CC1C[OH:2].[CH3:1][SH:3] (exchange): broken C1–O2, S3–H4; formed C1–S3, O2–H4; barrier 64.3 ± 0.5 kcal/mol

CO[CH2:1]C1CC1.[SH2:2] → CO[CH:1](C1CC1)[SH:2].[H:3][H:4] (exchange): broken C1–H3, S2–H4; formed C1–S2, H3–H4; barrier 70.7 ± 0.5 kcal/mol

---

CC1=C=[CH:1][CH2:2][CH2:3][C:4]1(F)F → CC(C#[CH:1])=[C:4](F)F.[CH2:2]=[CH2:3] (retro-[4+2] cycloaddition): broken C1–C2, C3–C4; barrier 54.8 ± 0.7 kcal/mol

C[C:1]1=C=C[CH2:2][CH2:3][C:4]1(F)F → C[C:1]#CC=[CH2:2].F[C:4](F)=[CH2:3] (retro-[4+2] cycloaddition): broken C1–C4, C2–C3; barrier 57.7 ± 0.6 kcal/mol

CC1=[C:1]=[CH:2][CH2:3]CC1(F)F → CC1=[C:1]2[CH2:2][CH:3]2CC1(F)F (rearrangement): broken C3–H4; formed C1–C3, C2–H4; barrier 60.5 ± 0.6 kcal/mol

CC1=C=CC[CH2:1][C:2]1(F)[F:3] → CC1=C=CC[CH:1]=[C:2]1F.[FH:3] (loss of hydrogen fluoride): broken C1–H4, C2–F3; formed F3–H4; barrier 65.1 ± 0.6 kcal/mol

---

C[C@H]1N[C@]1(C)NS[C@:1](N)(F)[Br:2] → C[C@H]1N[C@]1(C)NS[C:1](=[NH2+])F.[Br-:2] (dissociation): broken C1–Br2; barrier 21.5 ± 0.8 kcal/mol

C[C@H]1N[C@]1(C)NS[C@:1](Br)([NH2:2])[F:3] → C[C@H]1N[C@]1(C)NS[C:1](Br)=[NH:2].[FH:3] (loss of hydrogen fluoride): broken C1–F3, N2–H4; formed F3–H4; barrier 42.3 ± 0.8 kcal/mol

C[C@H]1[NH:1][C@:2]1(C)[NH:3]S[C@](N)(F)Br → C[C@@H]([NH2:1])/[C:2](C)=[N:3]/S[C@](N)(F)Br (rearrangement): broken N1–C2, N3–H4; formed N1–H4; barrier 45.8 ± 0.8 kcal/mol

C[C@H]1[NH:1][C@:2]1(C)[NH:3]S[C@](N)(F)Br → C[C@@H]([NH2:1])/[C:2](C)=[N:3]\S[C@](N)(F)Br (rearrangement): broken N1–C2, N3–H4; formed N1–H4; barrier 48.5 ± 0.8 kcal/mol

C[C@@]1(NS[C@](N)(F)Br)[C@@H:2]([CH3:1])[NH:3]1 → C[C@@](NS[C@](N)(F)Br)([CH:2]=[CH2:1])[NH2:3] (rearrangement): broken C1–H4, C2–N3; formed N3–H4; barrier 70.3 ± 0.8 kcal/mol

---

CC[OH:3].CO[CH2:1][O:2]C(F)(F)F → CC[O:3][CH2:1]OC.FC(F)(F)[OH:2] (exchange): broken C1–O2, O3–H4; formed C1–O3, O2–H4; barrier 40.3 ± 0.8 kcal/mol

CC[OH:3].C[O:2][CH2:1]OC(F)(F)F → CC[O:3][CH2:1]OC(F)(F)F.C[OH:2] (exchange): broken C1–O2, O3–H4; formed C1–O3, O2–H4; barrier 79.2 ± 0.8 kcal/mol

CO[CH2:1]OC(F)(F)F.C[CH2:2][OH:3] → CO[CH:1](OC(F)(F)F)[CH2:2]C.[OH2:3] (exchange): broken C1–H4, C2–O3; formed C1–C2, H4–O3; barrier 98.5 ± 2.1 kcal/mol

---

C[C@@H](O)[C@@:3]1([SiH3])[CH2:2][C@@H:1](C)[CH2:4]1 → CC(O)[C:3]([SiH3])=[CH2:4].C[CH:1]=[CH2:2] (retro-[2+2] cycloaddition): broken C1–C4, C2–C3; barrier 66.0 ± 2.1 kcal/mol

C[C@@H]1C[C@]([SiH3])([C@@H:1]([CH3:2])[OH:3])C1 → C[C@@H]1C[C@]([SiH3])([CH:1]=[CH2:2])C1.[OH2:3] (loss of water): broken C1–O3, C2–H4; formed O3–H4; barrier 66.2 ± 0.6 kcal/mol

C[C@H:2]([C@@:1]1([SiH3])C[C@@H](C)C1)[OH:3] → C[C@@H]1C[C@@H:1]([SiH3])C1.C[CH:2]=[O:3] (loss of acetaldehyde): broken C1–C2, O3–H4; formed C1–H4; barrier 86.0 ± 0.7 kcal/mol

C[C@@H]1C[C@]([SiH3])([C@H:1]([CH3:2])[OH:3])C1 → C[C@@H]1C[C@]([SiH3])([CH:1]=[O:3])C1.[CH4:2] (loss of methane): broken C1–C2, O3–H4; formed C2–H4; barrier 88.5 ± 0.6 kcal/mol

C[C@@H](O)[C@]1([SiH3])C[C@H:2]([CH3:1])[CH2:3]1 → C[C@@H](O)[C@]([SiH3])(C[CH:2]=[CH2:1])[CH3:3] (rearrangement): broken C1–H4, C2–C3; formed C3–H4; barrier 97.4 ± 0.6 kcal/mol

---

C=C[C@@H:1](F)[C@@H](CC)[C:2](F)=[C:3]=S → C=C[C@@:1]1(F)[C@@H](CC)[C@:2]1(F)[CH:3]=S (rearrangement): broken C1–H4; formed C1–C2, C3–H4; barrier 37.2 ± 2.1 kcal/mol

C=C[C@@H](F)[C@@H:1]([CH2:2]C)[C:3](F)=C=[S:4] → C=CC(F)/[CH:1]=[CH:2]/C.F[C:3]#C[SH:4] (fragmentation): broken C1–C3, C2–H5; formed S4–H5; barrier 69.1 ± 0.8 kcal/mol

C=[CH:1][C@H:2]([C@@H](CC)C(F)=C=S)[F:3] → C=[C:1]=[CH:2]C(CC)C(F)=C=S.[FH:3] (loss of hydrogen fluoride): broken C1–H4, C2–F3; formed F3–H4; barrier 75.1 ± 0.8 kcal/mol

---

CO[C@@H]([C@H](C)Cl)[S:1][SH:2] → COC(C(C)Cl)[SH:1]=[S:2] ([1,2] hydrogen shift): broken S2–H3; formed S1–H3; barrier 47.5 ± 0.6 kcal/mol

C[C@H](Cl)[C@H:3]([O:2][CH3:1])[S:4]S → CC(Cl)[CH-:3][SH+:4]S.[CH2:1]=[O:2] (loss of formaldehyde): broken C1–H5, O2–C3; formed S4–H5; barrier 77.2 ± 0.6 kcal/mol

C[C@H](Cl)[C@@H:3](SS)[O:2][CH3:1] → CC(Cl)[C:3](SS)=[O:2].[CH4:1] (loss of methane): broken C1–O2, C3–H4; formed C1–H4; barrier 86.8 ± 2.1 kcal/mol

---

C=C1CC(=O)N(OC)[C:1]1([NH2:2])[Cl:3] → C=C1CC(=O)N(OC)[C:1]1=[NH:2].[ClH:3] (loss of hydrogen chloride): broken C1–Cl3, N2–H4; formed Cl3–H4; barrier 9.4 ± 0.8 kcal/mol

C=C1C(N)(Cl)N(OC)C(=[O:2])[CH2:1]1 → C=C1C(N)(Cl)N(OC)C([OH:2])=[CH:1]1 ([1,3] hydrogen shift): broken C1–H3; formed O2–H3; barrier 74.9 ± 0.8 kcal/mol